C=CN(C)C with 30 partners: lowest calculated barriers found (gas phase, no zero-point energy; relative to separate molecules; products apart, ions in contact; closed-shell steps only)

| partner | products | barrier (eV) | reaction energy (eV) |
|---|---|---|---|
| methyl azide | CN(C)C1CN=NN1C | 0.72 ± 0.03 | -1.08 ± 0.03 |
| ammonia | CC(N)N(C)C | 2.29 ± 0.02 | -0.59 ± 0.02 |
| methyl hydroperoxide | COOC(C)N(C)C | 1.15 ± 0.02 | -0.88 ± 0.02 |
| isoprene | CC1=CCCC(N(C)C)C1 | 1.13 ± 0.03 | -1.63 ± 0.03 |
| diazomethane | CN(C)C1CCN=N1 | 0.76 ± 0.02 | -1.47 ± 0.02 |
| dimethylamine | CN(C)CCN(C)C | 2.39 ± 0.02 | -0.60 ± 0.02 |
| hydrogen chloride | CC(Cl)N(C)C | 0.14 ± 0.02 | -0.92 ± 0.02 |
| methanethiol | CSC(C)N(C)C | 1.04 ± 0.02 | -0.87 ± 0.02 |
| phosphoric acid | CC=[N+](C)C.O=P([O-])(O)O | 0.01 ± 0.03 | -0.45 ± 0.03 |
| aniline | C[C@H]([C@H]1C=CC=CC1=N)N(C)C | 1.39 ± 0.04 | +0.35 ± 0.04 |
| hydroxyborane | CN(C)CCBO | 0.37 ± 0.02 | -1.23 ± 0.02 |
| pyridine | CN(C)[C@H]1C[C@@H]2C=C[C@H]1C=N2 | 1.30 ± 0.04 | +0.03 ± 0.03 |
| phenol | CN(C)CCC1C=CC=CC1=O | 1.89 ± 0.04 | +0.03 ± 0.04 |
| phosphaethene | C=PCCN(C)C | 1.24 ± 0.02 | -0.98 ± 0.02 |
| methylamine | CNC(C)N(C)C | 2.23 ± 0.02 | -0.75 ± 0.02 |
| 2-methoxybutadiene | COC1=CCCC(N(C)C)C1 | 1.00 ± 0.03 | -1.64 ± 0.03 |
| pyrrole | C[C@H]([C@H]1C=CC=N1)N(C)C | 1.25 ± 0.03 | -0.21 ± 0.03 |
| ozone | CN(C)C1COOO1 | -0.06 ± 0.03 | -2.44 ± 0.03 |
| cyclopentadiene | CC(C1C=CC=C1)N(C)C | 1.01 ± 0.03 | -0.79 ± 0.03 |
| hydrogen bromide | CC(Br)N(C)C | -0.03 ± 0.02 | -1.07 ± 0.02 |
| water | CC(O)N(C)C | 1.62 ± 0.02 | -0.60 ± 0.02 |
| phosphine | CC(P)N(C)C | 1.54 ± 0.02 | -0.81 ± 0.02 |
| formic acid | CC=[N+](C)C.O=C[O-] | 0.37 ± 0.02 | +0.34 ± 0.02 |
| hydrazoic acid | CC(N=[N+]=[N-])N(C)C | 0.46 ± 0.03 | -0.81 ± 0.03 |
| performic acid | CN(C)C1CO1.O=CO | 0.35 ± 0.03 | -2.05 ± 0.03 |
| ethanol | CCOC(C)N(C)C | 1.54 ± 0.02 | -0.75 ± 0.02 |
| formaldehyde oxide | CN(C)C1CCOO1 | -0.25 ± 0.02 | -2.80 ± 0.02 |
| formonitrile oxide | CN(C)C1CC=NO1 | 0.46 ± 0.02 | -2.04 ± 0.02 |
| nitrone | CN1CCC(N(C)C)O1 | 0.53 ± 0.03 | -1.24 ± 0.03 |
| methyl vinyl ether | C=C(OC)C(C)N(C)C | 2.82 ± 0.03 | -0.95 ± 0.03 |